Isomers by computed energy, kcal/mol (gas phase, no zero-point energy; best shapes found; ±0.6 kcal/mol)

| isomer | energy |
|---|---|
| CC[C@@]1([C@@H](C)Cl)CS1 | 0.0 |
| CC/C(CS)=C(\C)Cl | 4.0 |
| C=C(CC)C(C)(S)Cl | 8.9 |

| isomer | energy |
|---|---|
| CSC1(/C=C/P)CNC(=O)N1 | 0.0 |
| CSC1(/C=C/P)CN=CN1O | 64.8 |
| CS[C@@]1(/C=C/P)CN[C@@H]2ON21 | 72.4 |

| isomer | energy |
|---|---|
| C=C1[C@@H](F)[C@@]12CPN2 | 0.0 |
| C=C1C(F)=C1CPN | 3.6 |
| FC1[C-]2C[NH+]3PCC213 | 56.3 |

| isomer | energy |
|---|---|
| CCN(C)N=O | 0.0 |
| CCO/N=N/C | 5.7 |
| CC/N=N/OC | 6.4 |

| isomer | energy |
|---|---|
| CC1CCNC(=O)O1 | 0.0 |
| O=C1NCCCCO1 | 6.7 |
| C=CCCNC(=O)O | 7.6 |
| O=CCCCNC=O | 16.3 |
| O=C=NCCCCO | 19.5 |
| OC1=NCCCCO1 | 21.8 |
| C=NC(=O)OCCC | 25.2 |
| C=CCCOC(=N)O | 31.5 |
| O[C@@]12NCCC[C@@H]1O2 | 35.1 |

| isomer | energy |
|---|---|
| CC=C=C1CC=CN1 | 0.0 |
| C=CCC(=N)C#CC | 7.2 |
| C=C=C=C1NCC1C | 26.7 |
| CC#C[C@@]12C[C@@H]1CN2 | 32.8 |
| C=C=[C-][C@@]12C[C@@H]1C[NH2+]2 | 83.8 |

| isomer | energy |
|---|---|
| Oc1csc(CC(O)Cl)n1 | 0.0 |
| O=C1CS/C(=C/C(O)Cl)N1 | 2.7 |
| O/C=C\C1=NC(O)(Cl)CS1 | 7.4 |
| OC1=N/C(=C\C(O)Cl)SC1 | 11.6 |

| isomer | energy |
|---|---|
| C/N=C(\C(N)=O)C(N)=S | 0.0 |
| CN(N)C(=C=O)C(N)=S | 45.8 |
| CN1NC(=O)/C1=C(\N)S | 47.7 |
| CN(N)C(=C=O)C(=N)S | 62.6 |

| isomer | energy |
|---|---|
| CC(=S)C(O)C(=O)F | 0.0 |
| CC(=S)/C(O)=C(\O)F | 8.4 |
| CC(=S)C(=O)C(O)F | 9.0 |
| C=C(S)C(=O)C(O)F | 10.8 |
| CC(=S)[C@@]1(O)O[C@@H]1F | 28.8 |

| isomer | energy |
|---|---|
| CC#CCC(F)N=N | 0.0 |
| CC1=C=CC(F)NN1 | 11.3 |
| CC1=C2CC(F)NN12 | 24.1 |